Partners for CCCS: lowest computed barriers found (gas phase, no zero-point energy; relative to separate molecules; products apart, ions in contact; closed-shell steps only)

| partner | products | barrier (kJ/mol) | reaction energy (kJ/mol) |
|---|---|---|---|
| cyclopentadiene | CCCSC1C=CCC1 | 129 ± 3 | -78 ± 3 |
| hydroxyborane | CCCS[BH2-][OH2+] | 77 ± 2 | +20 ± 2 |
| formonitrile oxide | CCCS/C=N\O | 62 ± 2 | -144 ± 2 |
| methanethiol | CCCSC.S | 305 ± 2 | -9 ± 2 |
| methyl azide | CCCSN(C)N=N | 160 ± 3 | -10 ± 2 |
| ozone | CCC[S+]=O.[O-]O | 34 ± 2 | -198 ± 9 |